Hydrogen shift: 10 computed examples (gas phase, electronic energies; closed-shell steps only; machine-learned potential)

(barrier, reaction energy; eV)
Nc1ccc(N2C=CNC=C2)cc1>>Nc1ccc([NH+]2C=C[N-]C=C2)cc1  2.28 ± 0.04  +1.32 ± 0.04
CC(=O)CN1C=CNC=C1>>CC(=O)C[NH+]1C=C[N-]C=C1  2.32 ± 0.03  +1.11 ± 0.03
C=C[SiH2][C@]1(N)BC[C@H](C)OC1>>C=C[SiH2][C@]1(N)[BH-]=C[C@H](C)[OH+]C1  2.52 ± 0.03  +2.22 ± 0.03
ClCN1C=CNC=C1>>ClC[NH+]1C=C[N-]C=C1  2.62 ± 0.02  +1.48 ± 0.03
CC1=C(C(C)(C)N)CCN1>>CC1=[NH+][CH-]CC1C(C)(C)N  2.65 ± 0.03  +1.40 ± 0.03
CB1OCCC1=O>>C[BH-]1[O+]=CCC1=O  2.74 ± 0.02  +1.59 ± 0.02
CC1=CCC2OCCN12>>CC1=[N+]2CCO[C-]2CC1  2.93 ± 0.03  +1.70 ± 0.03
CCN1C(F)NOP1CN>>CC[NH+]1C(F)[N-]OP1CN  3.01 ± 0.03  +1.75 ± 0.03
C=C(N)C1(N)CCCN1>>C=C(N)C1(N)C[CH-]C[NH2+]1  3.37 ± 0.03  +2.73 ± 0.03
C[C@H]1OC[C@H]2CC=C21>>CC1[OH+]CC2=C1[CH-]C2  3.81 ± 0.01  +3.75 ± 0.02